Easiest calculated reactions found for C=Cc1ccco1, by partner (gas phase, electronic energies; relative to separate molecules; closed-shell steps only; ±0.6 kcal/mol)

barrier and reaction energy in kcal/mol
dimethylborane → CB(C)CCc1ccco1   4   -31
1,3-butadiene → C1=CCC(c2ccco2)CC1   20   -41
imidazole → C1=N[C@H]2N[C@@H]1C[C@@H]2c1ccco1   26   -3
hydrogen chloride → C=CC1(Cl)C=CCO1   28   4
pyridine → C1=C[C@H]2C[C@@H](c3ccco3)[C@@H]1C=N2   28   -2
formic acid → CC(OC=O)c1ccco1   34   -14
silane → C/C=C1/OC=CC1[SiH3]   36   -13
pyrrole → C1=C[C@H]2CC=C3OC=C[C@H]3[C@H]2N1   38   0
hydrogen peroxide → CC(OO)c1ccco1   42   -18
dimethylamine → CC(c1ccco1)N(C)C   47   -18